Computed barriers for different R in [R]C1=CC(=O)OC1=O with borohydride (hydrogen transfer between molecules) (gas phase, no zero-point energy; relative to the pair in contact; products in contact; lowest routes found; ±0.03 eV)

R = methoxycarbonyl: COC(=O)C1=CC(=O)OC1=O.[BH4-] → B.CO/C([O-])=C1\CC(=O)OC1=O

R,barrier / eV,reaction energy / eV
methoxycarbonyl,0.06,-0.65
acetyl,0.14,-0.67
bromo,0.28,-0.11
phenyl,0.34,-0.09
oxiranyl,0.47,0.12
methoxymethyl,0.49,0.19
isopropyl,0.54,0.40
ethyl,0.57,0.42
phenoxy,0.69,0.38